Easiest reactions found, calculated (gas phase, no zero-point energy; products apart, ions in contact; closed-shell steps only)

product, barrier, reaction energy (eV)

Reactions of NCN1C(=O)CC(=O)NC1=O
C=N.O=C1CC(O)=NC(=O)N1	1.55 ± 0.03	1.58 ± 0.03
C=N.O=C1CC(=O)NC(O)=N1	1.60 ± 0.03	1.79 ± 0.03
C=N.O=C1CC(=O)NC(=O)N1	1.99 ± 0.03	0.99 ± 0.03
NC[NH+]1C(=O)C=C([O-])NC1=O	3.19 ± 0.03	1.66 ± 0.03  (hydrogen shift)
NCNC(=O)CC(=O)N=C=O	3.85 ± 0.03	1.13 ± 0.03
NC/N=C(\O)CC(=O)N=C=O	4.43 ± 0.03	1.59 ± 0.03
NCN1C(=O)N2C(=O)CC12O	4.98 ± 0.03	2.57 ± 0.03

* * *

Reactions of CSN1C(=O)CC(=O)NC1=O
C=S.O=C1CC(O)=NC(=O)N1	2.04 ± 0.03	1.09 ± 0.03
CSN1C(=O)CC(O)=NC1=O	2.06 ± 0.03	0.60 ± 0.03  ([1,3] hydrogen shift)
CSN1C(=O)CC(=O)N=C1O	2.06 ± 0.03	0.78 ± 0.03  ([1,3] hydrogen shift)
CSn1c(O)cc(=O)[nH]c1=O	2.75 ± 0.03	0.25 ± 0.03  ([1,3] hydrogen shift)
CSn1c(=O)cc(O)[nH]c1=O	2.85 ± 0.03	0.41 ± 0.03  ([1,3] hydrogen shift)

* * *

Reactions of O=C1CC(=O)N(c2ccc(F)cc2)C(=O)N1
O=C1CC(O)=NC(=O)N1c1ccc(F)cc1	2.05 ± 0.05	0.59 ± 0.05  ([1,3] hydrogen shift)
O=C1CC(=O)N(c2ccc(F)cc2)C(O)=N1	2.07 ± 0.05	0.79 ± 0.05  ([1,3] hydrogen shift)
O=C=NC(=O)CC(=O)Nc1ccc(F)cc1	3.68 ± 0.05	0.75 ± 0.05

* * *

Reactions of O=C1CC(=O)N(c2ccccc2)C(=O)N1
O=C1CC(=O)N(c2ccccc2)C(O)=N1	2.05 ± 0.05	0.78 ± 0.05  ([1,3] hydrogen shift)

* * *

Reactions of CC(C)(C)N1C(=O)CC(=O)NC1=O
CC(C)(C)N1C(=O)CC(=O)N=C1O	1.97 ± 0.04	0.86 ± 0.04  ([1,3] hydrogen shift)
CC(C)(C)N1C(=O)CC(O)=NC1=O	2.10 ± 0.04	0.59 ± 0.04  ([1,3] hydrogen shift)
CC(C)(C)N(C(N)=O)C(=O)C=C=O	3.29 ± 0.04	1.48 ± 0.04
CC(C)(C)/N=C(\O)CC(=O)N=C=O	3.93 ± 0.04	1.41 ± 0.04
CC(=O)N(C(=O)N=C=O)C(C)(C)C	4.80 ± 0.04	0.92 ± 0.04

* * *

Reactions of O=C1CC(=O)N(Cc2ccccc2)C(=O)N1
CC(=O)N(Cc1ccccc1)C(=O)N=C=O	4.89 ± 0.05	0.92 ± 0.05

* * *

Reactions of O=C1CC(=O)N(c2ccco2)C(=O)N1
O=C1CC(O)=NC(=O)N1c1ccco1	2.05 ± 0.04	0.59 ± 0.04  ([1,3] hydrogen shift)
O=C1CC(=O)N(c2ccco2)C(O)=N1	2.09 ± 0.04	0.78 ± 0.04  ([1,3] hydrogen shift)
O=C=NC(=O)CC(=O)/N=C1\CC=CO1	3.61 ± 0.04	1.21 ± 0.04
CC(=O)N(C(=O)N=C=O)c1ccco1	4.89 ± 0.04	0.78 ± 0.04

* * *

Reactions of N#C[CH-]O
N#CC[O-]	1.44 ± 0.02	-0.72 ± 0.01  ([1,2] hydrogen shift)
C#N.[CH-]=O	1.87 ± 0.01	0.74 ± 0.01  (loss of hydrogen cyanide)
N=C=C[O-]	2.46 ± 0.09	0.34 ± 0.01  ([1,4] hydrogen shift)
C#C[N-]O	3.06 ± 0.09	2.16 ± 0.01  ([1,3] shift of a group)
[NH-]C#CO	3.96 ± 0.03	1.34 ± 0.01

* * *

Reactions of N#C[CH-]c1ccc(C(F)(F)F)cc1
FC(F)(F)c1ccc(C2[C-]=N2)cc1	2.82 ± 0.04	2.15 ± 0.04  (ring closure (ring of 3))
N#CCc1[c-]cc(C(F)(F)F)cc1	2.93 ± 0.04	1.62 ± 0.04  ([1,3] hydrogen shift)
[CH-]=C1C=CC(C(F)(F)F)=CC1C#N	5.69 ± 0.04	3.07 ± 0.04  ([1,3] shift of a group)

* * *

Reactions of N#C[CH-]c1ccco1
N#CC=C=C/C=C\[O-]	0.99 ± 0.02	0.74 ± 0.02  (ring opening)
[C-]1=NC1c1ccco1	2.87 ± 0.02	2.03 ± 0.03  (ring closure (ring of 3))
N#CCc1[c-]cco1	3.00 ± 0.02	1.37 ± 0.02  ([1,3] hydrogen shift)
N#C/C=C1/C[C-]=CO1	3.02 ± 0.03	1.52 ± 0.02  ([1,2] hydrogen shift)
[CH-]=C=C/C(O)=C\C#N	3.43 ± 0.03	0.97 ± 0.03
N#C[C-]=C=C/C=C\O	4.00 ± 0.02	1.21 ± 0.02
N=C=[C-]c1ccco1	4.12 ± 0.04	1.45 ± 0.02
N#CCc1cc[c-]o1	4.64 ± 0.02	1.30 ± 0.02  ([1,4] hydrogen shift)

* * *

Reactions of CP(C)[CH-]C#N
[CH2-]P(C)CC#N	2.06 ± 0.02	0.86 ± 0.02  ([1,3] hydrogen shift)
C.C=P[CH-]C#N	2.99 ± 0.09	0.55 ± 0.02  (loss of methane)
CP(C)C#C[NH-]	4.06 ± 0.03	1.26 ± 0.02

* * *

Reactions of CN(C)[CH-]C#N
[CH2-]N(C)CC#N	1.91 ± 0.02	1.00 ± 0.02  ([1,3] hydrogen shift)
C#C[NH-].C=NC	2.62 ± 0.02	1.21 ± 0.02
[CH2-][NH+](C)[CH-]C#N	3.03 ± 0.02	1.77 ± 0.02  ([1,2] hydrogen shift)
CN(C)C#C[NH-]	3.87 ± 0.03	1.18 ± 0.02